Retro-[4+2] cycloaddition: 12 computed examples (gas phase, no zero-point energy; products apart; closed-shell steps only)

(barrier, reaction energy; kJ/mol)
- COOC1=C(F)CC(O)OO1 → C=C(F)C(=O)OOC.O=CO: 20 ± 3, -305 ± 3
- N#CC1=C=NNCS1 → C=N.N#CC(=S)C#N: 61 ± 3, -69 ± 2
- CCC1=C=C(CS)CNN1 → C=N.CCC(=N)C#CCS: 129 ± 3, -22 ± 3
- CC#CC1=C=CCCO1 → C=CC#CC#CC.C=O: 150 ± 2, 7 ± 2
- CC1=C=C(O)C(C)=NC1 → C=C(C)C#CO.CC#N: 172 ± 3, 36 ± 3
- N#CC1=C=NNCS1 → C=S.N#CC#CN=N: 198 ± 2, 172 ± 2
- CN1CCC=C=C1O → C#C/C(O)=N/C.C=C: 200 ± 2, 86 ± 2
- CN1CCC=C=C1O → C=CC#CO.C=NC: 214 ± 2, 144 ± 2
- N#CC1=NNC=CC1(P)NO → N#CC#N.N=C/C=C(\P)NO: 238 ± 3, 76 ± 3
- CCC1=COC[C@H](C)[C@H]1Br → C=CC.CC/C(C=O)=C\Br: 256 ± 3, 127 ± 3
- C=C1OC=CSC1C → C=C=CC.O=CC=S: 272 ± 3, 187 ± 3
- CCC1=COC[C@H](C)[C@H]1Br → C=CC.CC/C(C=O)=C/Br: 276 ± 3, 138 ± 3